Calculated reactions, lowest barriers found (gas phase, electronic energies; products apart; closed-shell steps only; from a machine-learned potential)

reaction, reaction energy, barrier (kJ/mol)
CO[C@H](C)[C@@]1(O)O[C@@H]1O>>COC(C)C(=O)C(O)O  -62 ± 2  151 ± 2
CO[C@H](C)[C@@]1(O)O[C@@H]1O>>COC(C)C(O)(O)C=O  -58 ± 2  162 ± 2
CO[C@H](C)[C@@]1(O)O[C@@H]1O>>COC(C)[C]OC=O.O  251 ± 2  247 ± 2
OC1=CB1>>BC=C=O  -79 ± 1  245 ± 2
OC1=CB1>>C=[BH-]C#[O+]  -56 ± 1  285 ± 2
OC1=CB1>>BC#CO  76 ± 1  287 ± 1
CC12C[BH-]1[NH+](S)C2>>C=C(C)CBNS  -180 ± 2  71 ± 2
CC12C[BH-]1[NH+](S)C2>>CC1(C)C[NH+]2S[BH-]21  -130 ± 2  86 ± 2
CC12C[BH-]1[NH+](S)C2>>CC1(S)CBNC1  -282 ± 2  157 ± 2
CC12C[BH-]1[NH+](S)C2>>CC1(C)BN(S)C1  -135 ± 2  162 ± 2
CC12C=C(Cl)CC1=CNC2>>C=[NH+][CH-]C1=C(C)C=C(Cl)C1  116 ± 3  257 ± 9
CC12C=C(Cl)CC1=CNC2>>C[C@]12CN=C[C@]13C[C@]3(Cl)C2  87 ± 3  262 ± 3
CC12C=C(Cl)CC1=CNC2>>C[C@]12C=C(Cl)[C@@H]3[C@H](NC1)[C@@H]32  29 ± 3  286 ± 3
CC12C=C(Cl)CC1=CNC2>>C[C@]12CN[C][C@]13C[C@H](Cl)[C@H]23  200 ± 3  457 ± 3